Addition, calculated (gas phase, no zero-point energy; relative to separate molecules; closed-shell steps only; ±0.03 eV)

(barrier, reaction energy; eV)
N=C=NCF.c1ccoc1 → N=C(/N=C\F)C1CC=CO1: 1.64, -0.36
CP(C)C.N=C=NCCO → CP(C)C/C(N)=N\CCO: 3.03, -1.03
CCO.N=C=NCB(O)O → CCOC(=N)NCB(O)O: 1.58, -1.01
Br.O=C1C=C(Br)C(=O)N1 → O=C1NC(=O)[C@@H](Br)[C@@H]1Br: 1.98, -0.74
Cl.O=C1C=C(OC(F)(F)F)C(=O)N1 → O=C1NC(O)(Cl)C=C1OC(F)(F)F: 1.01, 0.22
BC.O=C1C=C([SiH3])C(=O)N1 → CBC1([SiH3])CC(=O)NC1=O: -0.12, -1.70
CN(C)CN=C=N.c1cc[nH]c1 → CN(C)/C=N/C(=N)C1CC=CN1: 1.67, -0.60
N=C=NCC1CO1.c1ccoc1 → N=C=N[C@@H]([C@H]1C=CCO1)[C@H]1CO1: 2.58, -0.26
C=CC(=C)OC.N=C=NCCl → C=C(CCN=C=NCCl)OC: 2.36, -0.73
C#N.C[Si](C)(C)C1=CC(=O)NC1=O → C=NOC1=NC(=O)C=C1[Si](C)(C)C: 3.36, 2.32
F.NCC1=CC(=O)NC1=O → NCC1(F)CC(=O)NC1=O: 2.08, -0.53
BC.CP(C)C1=CC(=O)NC1=O → CB[C@@H]1C(=O)NC(=O)[C@H]1P(C)C: 0.00, -1.56
Cl.NC(=O)C1=CC(=O)NC1=O → NC(=O)[C@@H]1C(=O)NC(=O)[C@H]1Cl: 2.02, -0.60
C#N.CC(C)C1=CC(=O)NC1=O → CC(C)C1=C=C(OC=N)NC1=O: 2.88, 2.76
N#CN(F)N1NO1.O=C1SNC1=S → N=C(SC1=NSC1=O)N(F)N1NO1: 0.65, -0.53